Computed activation energies (electronic energies, gas phase; relative to separate molecules; closed-shell steps only; from a machine-learned potential)

reactant: CCCO[C:1](OC)([CH3:2])[Cl:3]
product: CCCO[C:1](OC)=[CH2:2].[ClH:3]
bonds: broken C1–Cl3, C2–H4; formed Cl3–H4
barrier: 24.8 ± 0.6 kcal/mol

reactant: CCCO[C:1](C)([Cl:2])[O:3][CH3:4]
product: CCCO[C:1](C)=[O:3].[Cl:2][CH3:4]
bonds: broken C1–Cl2, O3–C4; formed Cl2–C4
barrier: 62.8 ± 0.6 kcal/mol

reactant: CCC[O:1][C:2](C)(Cl)[O:3][CH3:4]
product: CCC[O:1][CH3:4].C[C:2](Cl)=[O:3]
bonds: broken O1–C2, O3–C4; formed O1–C4
barrier: 70.8 ± 0.7 kcal/mol

reactant: CCC[O:1][C:2](Cl)(OC)[CH3:3]
product: CCC[OH:1].CO[C:2](Cl)=[CH2:3]
bonds: broken O1–C2, C3–H4; formed O1–H4
barrier: 75.1 ± 0.7 kcal/mol

reactant: CCCO[C:1](Cl)([CH3:2])[O:3]C
product: CCCO[C:1](Cl)=[CH2:2].C[OH:3]
bonds: broken C1–O3, C2–H4; formed O3–H4
barrier: 75.5 ± 0.6 kcal/mol

reactant: CS[C:1]1=[C:2](Cl)C1.N=CC(N=[CH2:3])=[O:4]
product: CS[C@:1]12C[C@@:2]1(Cl)[CH2:3]N=C(C=N)[O:4]2
bonds: formed C1–O4, C2–C3
barrier: 9.7 ± 0.8 kcal/mol

reactant: C/N=C(/F)[CH:2](C=[CH2:1])[S:3][CH3:4]
product: C/N=C(F)\[CH:2]=C\[CH3:1].[S:3]=[CH2:4]
bonds: broken C2–S3, C4–H5; formed C1–H5
barrier: 39.4 ± 0.6 kcal/mol

reactant: F/C=C1/CC[CH2:2]C1=[O:1]
product: F/C=C1/CC[CH:2]=C1[OH:1]
bonds: broken C2–H3; formed O1–H3
barrier: 74.6 ± 0.6 kcal/mol

reactant: O=[C:1]1/C(=[CH:4]\F)C[CH2:3][CH2:2]1
product: O=[C:1]=C(C[CH:3]=[CH2:2])[CH2:4]F
bonds: broken C1–C2, C3–H5; formed C4–H5
barrier: 90.3 ± 2.1 kcal/mol

reactant: O=[C:1]1/C(=C\F)C[CH2:3][CH2:2]1
product: O=[CH:1]/C(=C\F)C[CH:3]=[CH2:2]
bonds: broken C1–C2, C3–H4; formed C1–H4
barrier: 93.9 ± 0.6 kcal/mol

reactant: CSC1=C[N:1](C)[CH:2]=[CH:3][S:4]1
product: CSC(/C=[N:1]/C)=[S:4].[CH:2]#[CH:3]
bonds: broken N1–C2, C3–S4
barrier: 68.5 ± 0.6 kcal/mol

reactant: CS[C:1]1=[CH:2][N:3](C)C=C[S:4]1
product: C/[N:3]=C/C=[S:4].CS[C:1]#[CH:2]
bonds: broken C1–S4, C2–N3
barrier: 74.9 ± 0.6 kcal/mol

reactant: C[Si](N)(O)[N:3]=[O:4].N/[C:2](S)=C(/O)[NH2:1]
product: C[Si@](N)(O)[NH:3][O:4][C@@:2](N)(S)C(O)=[NH:1]
bonds: broken N1–H5; formed C2–O4, H5–N3
barrier: 12.8 ± 2.2 kcal/mol